Calculated barriers (gas phase, electronic energies; relative to separate molecules; ±0.5 kcal/mol)

Reactions of C=C/C=C/OC.C=C=CC(=C)C

| product | barrier (kcal/mol) | kind |
|---|---|---|
| C=C1C=C(C)CC(/C=C/OC)C1 | 20 | [4+2] cycloaddition |

Reactions of C=C/C=C\OC.C=C=CP(C)C

| product | barrier (kcal/mol) | kind |
|---|---|---|
| C=C1CC=C[C@@H](OC)[C@H]1P(C)C | 25 | [4+2] cycloaddition |

Reactions of C=C/C=C/OC.C=C=CO

| product | barrier (kcal/mol) | kind |
|---|---|---|
| COC1C=CC/C(=C/O)C1 | 18 | [4+2] cycloaddition |
| COC1C=CCC/C1=C/O | 21 | [4+2] cycloaddition |

Reactions of C=C/C=C\OC.C=C=CCCl

| product | barrier (kcal/mol) | kind |
|---|---|---|
| C=C1CC=C[C@@H](OC)[C@@H]1CCl | 26 | [4+2] cycloaddition |